Computed activation energies (gas phase, electronic energies; relative to separate molecules; closed-shell steps only; from a machine-learned potential)

C/C(=C\N)C(C)[C:1](=[NH:2])[O:3][NH2:4]>>C/C(=C\N)C(C)[C:1]#[N:2].[O-:3][NH3+:4]
broken C1–O3, N2–H5; formed N4–H5
Ea = 33.5 ± 0.7 kcal/mol

CC(C(ON)=[NH:3])/[C:1](C)=[CH:2]/N>>C[C@H](C(ON)=[NH:3])[C@H:1](C)[C:2]N
broken C2–H4, N3–H5; formed C1–H5, N3–H4
Ea = 66.0 ± 0.7 kcal/mol

CC(C(ON)=[NH:3])/[C:1](C)=[CH:2]/N>>C[C@H](C(ON)=[NH:3])[C@@H:1](C)[C:2]N
broken C2–H4, N3–H5; formed C1–H5, N3–H4
Ea = 66.9 ± 0.7 kcal/mol

CC(C(=N)O[NH2:3])/[C:1](C)=[CH:2]/N>>C[C@@H]1C(=N)O[NH:3][C@:1]1(C)[CH2:2]N
broken N3–H4; formed C1–N3, C2–H4
Ea = 70.6 ± 0.7 kcal/mol

CC[C@H](C)[C@H](O)[C:1](C)([CH3:2])[OH:3]>>CC[C@H](C)[C@H](O)[C:1](C)=[CH2:2].[OH2:3]
broken C1–O3, C2–H4; formed O3–H4
Ea = 69.9 ± 0.4 kcal/mol

CC[C@H](C)[C@H:1](O)[C:2](C)(C)[OH:3]>>CCC(C)[C:1](O)=[C:2](C)C.[OH2:3]
broken C1–H4, C2–O3; formed O3–H4
Ea = 74.1 ± 0.4 kcal/mol

CC[C@H](C)[C@H:1]([OH:2])[C:3](C)(C)O>>CCC(C)[CH:1]=[O:2].C[CH:3](C)O
broken C1–C3, O2–H4; formed C3–H4
Ea = 91.5 ± 0.4 kcal/mol

CO[C@H]1CO[C@@:1]1([CH3:2])[Cl:3]>>COC1CO[C:1]1=[CH2:2].[ClH:3]
broken C1–Cl3, C2–H4; formed Cl3–H4
Ea = 44.3 ± 0.6 kcal/mol

CO[C@H:1]1[CH2:2][O:3][C@@:4]1(C)Cl>>CO[CH:1]=[CH2:2].C[C:4](Cl)=[O:3]
broken C1–C4, C2–O3
Ea = 63.2 ± 0.6 kcal/mol

CO[C@H:1]1[CH2:2][O:3][C@@:4]1(C)Cl>>CO/[CH:1]=[C:4](/C)Cl.[CH2:2]=[O:3]
broken C1–C2, O3–C4
Ea = 66.4 ± 2.1 kcal/mol

CO[C@H:1]1C[O:2][C@@:3]1(C)[Cl:4]>>CO[C:1]1=[C:3](C)[OH+:2]C1.[Cl-:4]
broken C1–H5, C3–Cl4; formed O2–H5
Ea = 92.2 ± 0.6 kcal/mol

C[N:1]1C[Si@@H]([SH:2])[C@@](O)(Cl)C1=N>>C[NH+:1]1C[SiH]([S-:2])C(O)(Cl)C1=N
broken S2–H3; formed N1–H3
Ea = 26.7 ± 0.7 kcal/mol

CN1C[Si@@H](S)[C@@:1]([OH:2])([Cl:3])C1=N>>CN1C[SiH](S)[C:1](=[O:2])C1=N.[ClH:3]
broken C1–Cl3, O2–H4; formed Cl3–H4
Ea = 38.5 ± 0.7 kcal/mol

CN1C[Si@@H:1]([SH:2])[C@@:3](O)(Cl)C1=N>>CN(C[SiH:1]=[S:2])C(=N)[CH:3](O)Cl
broken Si1–C3, S2–H4; formed C3–H4
Ea = 62.6 ± 0.7 kcal/mol

CN/N=C\[C:2]#[N:3].C[SiH2:1]C(F)Cl>>CN/N=C\[CH:2]=[N:3]\[Si@H:1](C)[C@@H](F)Cl
broken Si1–H4; formed Si1–N3, H4–C2
Ea = 49.6 ± 0.8 kcal/mol

C[NH:2]/[N:3]=C\C#N.C[SiH2:1]C(F)Cl>>C[Si@H:1]([C@@H](F)Cl)[NH:2]C.N#CC=[NH:3]
broken Si1–H4, N2–N3; formed Si1–N2, H4–N3
Ea = 51.3 ± 0.8 kcal/mol

CN/[N:2]=C\C#[N:3].C[SiH2:1]C(F)Cl>>CN[N:2](C=C=[NH:3])[Si@@H:1](C)[C@@H](F)Cl
broken Si1–H4; formed Si1–N2, H4–N3
Ea = 75.2 ± 2.2 kcal/mol

C[SiH2:1]C(F)Cl.N#C/C=N\[NH:3][CH3:2]>>C[Si@@H:1]([C@@H](F)Cl)[NH:3]/N=C\C#N.[CH4:2]
broken Si1–H4, C2–N3; formed Si1–N3, H4–C2
Ea = 82.5 ± 0.8 kcal/mol

COP(C)(=[O:1])[O:2][CH2:3][CH:4](C)C>>COP(C)([OH:1])=[O:2].C[C:4](C)=[CH2:3]
broken O2–C3, C4–H5; formed O1–H5
Ea = 49.7 ± 0.7 kcal/mol

COP(OCC(C)C)([CH3:1])=[O:2]>>COP(OCC(C)C)(=[CH2:1])[OH:2]
broken C1–H3; formed O2–H3
Ea = 64.8 ± 0.7 kcal/mol

CC(C)CO[P:1](C)(O[CH3:3])=[O:2]>>CC(C)CO[P:1]1(C)([OH:2])O[CH2:3]1
broken C3–H4; formed P1–C3, O2–H4
Ea = 67.1 ± 0.7 kcal/mol

CO[P:1](C)(OC[CH:3](C)C)=[O:2]>>CO[P:1]1(C)([OH:2])OC[C:3]1(C)C
broken C3–H4; formed P1–C3, O2–H4
Ea = 68.5 ± 0.7 kcal/mol

CO[P:2](=O)([CH3:1])[O:3]CC(C)C>>CC(C)C[OH:3].CO[P+:2]([O-])=[CH2:1]
broken C1–H4, P2–O3; formed O3–H4
Ea = 75.1 ± 0.7 kcal/mol

CCC/[C:1](O)=C1/[NH:2][O:3]1>>CCC[C:1]1(O)C(=[NH:2])[O:3]1
broken N2–O3; formed C1–O3
Ea = 11.6 ± 2.1 kcal/mol

C[B:1]([CH3:2])[CH2:3][F:4]>>C[B:1]([CH2:3][CH3:2])[F:4]
broken B1–C2, C3–F4; formed B1–F4, C2–C3
Ea = 41.5 ± 0.3 kcal/mol

C[B:1]([CH3:2])[CH2:3]F>>C[BH:1][CH:3](F)[CH3:2]
broken B1–C2, C3–H4; formed B1–H4, C2–C3
Ea = 52.5 ± 0.4 kcal/mol

FC[B:2]([CH3:1])[CH3:3]>>FC[B:2]=[CH2:3].[CH4:1]
broken C1–B2, C3–H4; formed C1–H4
Ea = 66.3 ± 0.3 kcal/mol

CB([CH3:1])[CH2:2][F:3]>>CB1[CH2:1][CH2:2]1.[FH:3]
broken C1–H4, C2–F3; formed C1–C2, F3–H4
Ea = 87.8 ± 0.4 kcal/mol

C[C@H]1C[CH:1]=C(Br)[O:2][C@@H:3]1[NH2:4]>>CC(C[CH2:1]C(Br)=[O:2])[CH:3]=[NH:4]
broken O2–C3, N4–H5; formed C1–H5
Ea = 28.1 ± 0.6 kcal/mol

C[C@H]1CC=C(Br)[O:1][C@@H:2]1[NH2:3]>>CC(C/C=C(/Br)[OH:1])[CH:2]=[NH:3]
broken O1–C2, N3–H4; formed O1–H4
Ea = 38.5 ± 0.7 kcal/mol

C[C@H:1]1C[CH:2]=C(Br)[O:3][C@@H:4]1N>>C/[C:1](C[CH2:2]C(Br)=[O:3])=[CH:4]\N
broken C1–H5, O3–C4; formed C2–H5
Ea = 53.1 ± 0.6 kcal/mol

CC#C[CH2:1]P(OC)(OC)=[O:2]>>CC#C[CH:1]=P(OC)(OC)[OH:2]
broken C1–H3; formed O2–H3
Ea = 60.2 ± 0.7 kcal/mol

CC#CC[P:1](OC)(O[CH3:3])=[O:2]>>CC#CC[P:1]1(OC)([OH:2])O[CH2:3]1
broken C3–H4; formed P1–C3, O2–H4
Ea = 66.2 ± 0.7 kcal/mol

COP(=O)(OC)[CH2:1][C:2]#[C:3]C>>COP(=O)(OC)[CH:1]1[CH:2]=[C:3]1C
broken C1–H4; formed C1–C3, C2–H4
Ea = 76.8 ± 0.7 kcal/mol

CO[P:1](C[C:3]#C[CH3:4])(OC)=[O:2]>>CO[P:1]1(OC)([OH:2])C[C:3]1=C=[CH2:4]
broken C4–H5; formed P1–C3, O2–H5
Ea = 79.7 ± 0.8 kcal/mol

COP(OC)([CH2:1][C:3]#[C:4]C)=[O:2]>>COP1(OC)=[CH:1][CH:3]=[C:4](C)[O:2]1
broken C1–H5; formed O2–C4, C3–H5
Ea = 80.6 ± 0.7 kcal/mol

COP(CC#[C:3]C)(O[CH3:2])=[O:1]>>CO[P+]1([OH:1])C[C-]=[C:3](C)[CH2:2]O1
broken C2–H4; formed O1–H4, C2–C3
Ea = 89.2 ± 0.7 kcal/mol

C#CC(C=O)=[CH2:1].COC1C=[N:2]C1>>C#C/C(=C\[O-])[CH2:1][N+:2]1=CC(OC)C1
formed C1–N2
Ea = 12.3 ± 0.8 kcal/mol

C#CC(C=[O:2])=[CH2:1].COC1CN=[CH:3]1>>C#C/C(=C/[O:2][C:3]1=NCC1OC)[CH3:1]
broken C3–H4; formed C1–H4, O2–C3
Ea = 52.7 ± 0.8 kcal/mol

CC1([N:1]2[CH2:2][O:3]2)CC1>>CC1([NH:1][CH:2]=[O:3])CC1
broken N1–O3, C2–H4; formed N1–H4
Ea = 31.0 ± 2.1 kcal/mol

C1C[C:2]1([CH3:1])[N:3]1[CH2:4][O:5]1>>C1C[C:2]1=[N:3][CH3:1].[CH2:4]=[O:5]
broken C1–C2, N3–C4, N3–O5; formed C1–N3
Ea = 62.5 ± 2.1 kcal/mol